Isomers by computed energy, kcal/mol (electronic energies, gas phase; best shapes found)

isomer,energy
C[Si]1(Cl)OC=C=NS1,0.0
C[Si]12OC=C(Cl)N1S2,5.8 ± 0.6
C[Si@@]12O[C@@H]1C(Cl)=NS2,17.2 ± 0.6
C=[Si]1SN=C(Cl)C1O,57.1 ± 0.6

isomer,energy
C=C(Cl)C(=O)CCCS,0.0
C/C(Cl)=C(\O)CCC=S,8.7 ± 0.6
C=C(Cl)C(O)(C=S)CC,11.3 ± 0.6
C=C(Cl)[C@@]1(O)CC[C@H]1S,14.5 ± 0.6
C[C@]1(Cl)O[C@@]12CC[C@H]2S,21.0 ± 0.6
C=C(Cl)C(=[OH+])CCC[S-],51.1 ± 2.1